Isomers, calculated energies in kcal/mol (gas phase, electronic energies; best shapes found; from a machine-learned potential, ±0.6 kcal/mol)

| isomer | energy |
|---|---|
| N[C@H](CBr)[C@@H](N)C(=O)F | 0.0 |
| N[C@@H]1CO[C@@](F)(Br)[C@@H]1N | 11.2 |
| N=CCOC(F)(Br)CN | 25.9 |
| CO[C@@](F)(Br)[C@H](N)C=N | 26.1 |
| N/C(=C(/F)Br)C(N)CO | 28.7 |
| N=CC(F)(Br)OCCN | 29.0 |
| N[C@@H]1[C@H]([NH3+])[CH-]O[C@@]1(F)Br | 76.4 |